Calculated reactions, lowest barriers found (gas phase, electronic energies; reactants and products apart; machine-learned potential)

reaction, barrier, reaction energy (kcal/mol)
CCNOC(C)=C=C=S -> CC(=O)C=C=S.CC=N | 32.0 ± 0.6 | -38.2 ± 0.6
CCNOC(C)=C=C=S -> CCNC(=C=S)C(C)=O | 35.5 ± 2.1 | -51.8 ± 0.6
CCNOC(C)=C=C=S -> CC#CC=S.CCN=O | 53.2 ± 0.7 | 29.8 ± 0.6
CCNOC(C)=C=C=S -> CC(=O)C(=C=S)C(C)N | 54.1 ± 0.7 | -60.7 ± 0.6
CCNOC(C)=C=C=S -> CCN1OC(C)=C=C1S | 54.9 ± 0.7 | 4.3 ± 0.6
CN(C)NC#N.O=C1C=NC1Cl -> CN(C)N=C=N[C@@]1(O)C=N[C@@H]1Cl | 25.9 ± 0.8 | -6.0 ± 0.8
CN(C)NC#N.O=C1C=NC1Cl -> CN(C)NC(=N)OC1=CN=C1Cl | 59.0 ± 0.9 | 18.6 ± 0.8